Loss of acetylene, calculated (electronic energies, gas phase; products apart; closed-shell steps only; from a machine-learned potential, ±0.02 eV)

barrier, reaction energy in eV
C=CC/C=[NH+]/[BH-](C)C → C#C.C=C[NH2+][BH-](C)C: 3.24, +1.95
C=CN/C=C/CCl → C#C.N=CCCCl: 3.28, +1.56
C=COCC(CC)OC=C → C#C.C=COC(CC)CO: 3.61, +1.43
C=COCC(CC)OC=C → C#C.C=COCC(O)CC: 3.67, +1.36
C#CC(C)(C)[C@@H](C)[C@H](Cl)CO → C#C.C=C(C)[C@@H](C)[C@H](Cl)CO: 4.33, +1.13